Partners for C1=CC(c2cccs2)CC1: lowest computed barriers found (gas phase, electronic energies; relative to separate molecules; closed-shell steps only; ±0.9 kcal/mol)

methanethiol: CS[C@H]1CCC[C@H]1c1cccs1, barrier 49 kcal/mol, ΔE -21 kcal/mol
hydrogen chloride: Cl[C@H]1C=C([C@H]2C=CCC2)SC1, barrier 32 kcal/mol, ΔE 0 kcal/mol
vinyl alcohol: O=CC[C@H]1CCC[C@@H]1c1cccs1, barrier 33 kcal/mol, ΔE -31 kcal/mol
ethanol: CCO[C@H]1CC[C@H](c2cccs2)C1, barrier 56 kcal/mol, ΔE -16 kcal/mol
imidazole: C1=N[C@H]2N[C@@H]1[C@H]1[C@@H]2CC[C@@H]1c1cccs1, barrier 31 kcal/mol, ΔE -8 kcal/mol
formic acid: O=CO[C@H]1CC[C@H](c2cccs2)C1, barrier 32 kcal/mol, ΔE -15 kcal/mol
phosphaethene: CPC1C=C(c2cccs2)CC1, barrier 16 kcal/mol, ΔE -35 kcal/mol
pyrrole: c1csc([C@H]2CCC[C@@H]2n2cccc2)c1, barrier 66 kcal/mol, ΔE -21 kcal/mol
ozone: c1csc([C@H]2CC[C@H]3OOO[C@H]32)c1, barrier 2 kcal/mol, ΔE -59 kcal/mol
dimethylamine: CN(C)[C@H]1CC[C@@H](c2cccs2)C1, barrier 44 kcal/mol, ΔE -19 kcal/mol